Lowest calculated barriers found (electronic energies, gas phase; reactants and products apart; from a machine-learned potential)

# C=C(C)CCC(=N)F

| product | barrier (kcal/mol) | reaction energy (kcal/mol) |
|---|---|---|
| C=C(C)CCC#N.F | 48.9 ± 0.6 | 3.3 ± 0.6 |
| C=C(C)CC=C=N.F | 63.4 ± 0.6 | 30.4 ± 0.6 |
| CC1=CCC(N)(F)C1 | 64.6 ± 0.6 | -12.8 ± 0.6 |
| CC1(C)CCC(F)=N1 | 69.5 ± 0.6 | -13.8 ± 0.6 |
| CC1CC=C(F)NC1 | 71.1 ± 0.6 | -4.3 ± 0.6 |
| C=C(C)C/C=C(/N)F | 73.4 ± 0.6 | 10.2 ± 0.6 |
| C=C1CCC(=N)C1.F | 74.3 ± 0.6 | 6.4 ± 0.6 |
| CC(C)(F)CCC#N | 75.1 ± 0.6 | -14.6 ± 0.6 |
| CC1CCC(F)=NC1 | 92.1 ± 0.6 | -13.6 ± 0.6 |

# O=C(Cl)C1=CS1.OC12[N+]#S1=C2[S-]

| product | barrier (kcal/mol) | reaction energy (kcal/mol) |
|---|---|---|
| O=C(Cl)C1=[S+]C1N1SC([S-])=C1O | 1.9 ± 0.9 | -9.0 ± 2.2 |
| O=C1C(=S)SN1C(O)(Cl)C1=CS1 | 8.3 ± 0.8 | -17.1 ± 0.8 |

# CCO[C@@H]1[C@@H](Cl)[C@@H]1NC

| product | barrier (kcal/mol) | reaction energy (kcal/mol) |
|---|---|---|
| CCOC(/C=N/C)CCl | 47.2 ± 0.6 | -16.8 ± 0.6 |
| CCOC/C(=C/Cl)NC | 68.0 ± 0.6 | -13.9 ± 0.6 |
| [CH2-]/[NH+]=C/C(Cl)COCC | 70.0 ± 0.7 | 14.3 ± 0.7 |